Lowest calculated barriers found (gas phase, no zero-point energy; products apart; closed-shell steps only; ±0.6 kcal/mol)

reaction, barrier, reaction energy (kcal/mol)
CS(=O)(=O)CPCCO -> C=S(C)(=O)OPCCO | 55.4 | +38.2
CS(=O)(=O)CPCCO -> CS(=O)(O)=CPCCO | 60.5 | +38.9
CS(=O)(=O)CPCCO -> C=S(=O)(O)CPCCO | 62.5 | +45.7
CS(=O)(=O)CPCCO -> C=CPCS(C)(=O)=O.O | 63.1 | +13.8
CS(=O)(=O)CPCCO -> C=S(C)(=O)O.OCC=P | 70.1 | +74.0
CS(=O)(=O)CPCCO -> CS1(=O)(O)CPC1CO | 79.2 | +66.8
CS(=O)(=O)CPCCO -> C=O.CPCS(C)(=O)=O | 91.1 | +18.5
CS(=O)(=O)CPCCO -> CS(=O)CP(O)CCO | 108.7 | -9.0
COc1ccc(PCO)cc1 -> C=O.COC1=CCC(=P)C=C1 | 54.8 | +47.7
COc1ccc(PCO)cc1 -> C=Pc1ccc(OC)cc1.O | 55.5 | +9.3
COc1ccc(PCO)cc1 -> COC1=CC/C(=P\CO)C=C1 | 77.3 | +28.8
COc1ccc(PCO)cc1 -> COC1=C[C@H]2OCP[C@@H]2C=C1 | 77.8 | +26.1